Computed reactions, easiest found (electronic energies, gas phase; reactants and products apart; closed-shell steps only)

{"reactant": "BrC#CC1=CC1.CC1NC1(C)C", "reactions_kcal_mol": [{"product": "CC1[NH+](/C(Br)=[C-]\\C2=CC2)C1(C)C", "reaction_energy": 8, "barrier": 18, "error": 1, "type": "addition"}]}

* * *

{"reactant": "C=C(S)/N=C/OCN", "reactions_kcal_mol": [{"product": "C=C([S-])/[NH+]=C/OCN", "reaction_energy": 23, "barrier": 36, "error": 1, "type": "[1,3] hydrogen shift"}, {"product": "NCOC1CC(S)=N1", "reaction_energy": 13, "barrier": 38, "error": 1, "type": "ring closure (ring of 4)"}, {"product": "CC(=S)/N=C/OCN", "reaction_energy": -10, "barrier": 55, "error": 1, "type": "[1,3] hydrogen shift"}]}

* * *

{"reactant": "CC(C)(C)N=C=[O+]c1ccccc1", "reactions_kcal_mol": [{"product": "C[N+]1=C(Oc2ccccc2)C1(C)C", "reaction_energy": 13, "barrier": 72, "error": 1}]}

* * *

{"reactant": "CC1C(Cl)=C(CCF)N1S", "reactions_kcal_mol": [{"product": "C/C=C(Cl)/C(CCF)=N/S", "reaction_energy": -16, "barrier": 22, "error": 1, "type": "ring opening"}, {"product": "C/C=C(Cl)\\C(CCF)=N\\S", "reaction_energy": -15, "barrier": 25, "error": 1, "type": "ring opening"}, {"product": "C/C=C(Cl)/C(CCF)=N\\S", "reaction_energy": -15, "barrier": 40, "error": 1, "type": "ring opening"}, {"product": "C[C@@H]1N=C(CCF)[C@]1(S)Cl", "reaction_energy": -17, "barrier": 47, "error": 2, "type": "[1,3] shift of a group"}, {"product": "CC1=C(Cl)C(CCF)=N1.S", "reaction_energy": 33, "barrier": 54, "error": 2, "type": "loss of hydrogen sulfide"}, {"product": "C=CC1=C(Cl)C(C)N1S.F", "reaction_energy": 9, "barrier": 62, "error": 1, "type": "loss of hydrogen fluoride"}]}

* * *

{"reactant": "CC(N)/C=C(/O)ON", "reactions_kcal_mol": [{"product": "CC(N)C=C=O.NO", "reaction_energy": 13, "barrier": 62, "error": 1}]}

* * *

{"reactant": "C=NCONC.[SH+]=CC=[B-]1CC1", "reactions_kcal_mol": [{"product": "CNO/C=N\\CC(CS)B1CC1", "reaction_energy": -23, "barrier": 27, "error": 1, "type": "addition"}, {"product": "CNOC[N+]1(C)C(C=S)[B-]12CC2", "reaction_energy": -23, "barrier": 36, "error": 1}]}